Calculated reactions, lowest barriers found (electronic energies, gas phase; relative to separate molecules; closed-shell steps only; machine-learned potential)

Reactions of C=C/C=C/C(C)C.CP(C)C

| product | reaction energy (kcal/mol) | barrier (kcal/mol) | kind |
|---|---|---|---|
| C=CC(CC(C)C)CP(C)C | -16 ± 1 | 93 ± 1 | addition |

* * *

Reactions of C=CC.C=CN(C)C

| product | reaction energy (kcal/mol) | barrier (kcal/mol) | kind |
|---|---|---|---|
| C=CCC(C)N(C)C | -18 ± 1 | 38 ± 1 | addition |
| C/N=C/CCC(C)C | -33 ± 1 | 73 ± 2 |  |
| CC(C)CC1CN1C | -17 ± 1 | 74 ± 1 |  |

* * *

Reactions of C=C/C=C/C.C=C/C=C\OC

| product | reaction energy (kcal/mol) | barrier (kcal/mol) | kind |
|---|---|---|---|
| CO/C=C\[C@@H]1CCC=C[C@@H]1C | -37 ± 1 | 23 ± 1 | [4+2] cycloaddition |
| C=C[C@@H]1CC=C[C@@H](C)[C@@H]1OC | -37 ± 1 | 28 ± 1 | [4+2] cycloaddition |
| C=C[C@@H]1[C@H](C)C=CC[C@@H]1OC | -36 ± 1 | 29 ± 1 | [4+2] cycloaddition |
| C=C[C@@H]1CC=C[C@H](OC)[C@H]1C | -36 ± 1 | 29 ± 1 | [4+2] cycloaddition |
| C=C/C=C\OCC/C=C\CC | -21 ± 1 | 55 ± 2 | addition |

* * *

Reactions of C=C(C)C(C)C.C=CN(C)C

| product | reaction energy (kcal/mol) | barrier (kcal/mol) | kind |
|---|---|---|---|
| CC(C)=C(C)CC(C)N(C)C | -19 ± 1 | 38 ± 1 | addition |

* * *

Reactions of C/C=C/C(C)=O.CS

| product | reaction energy (kcal/mol) | barrier (kcal/mol) | kind |
|---|---|---|---|
| CSC(C)/C=C(/C)O | -14 ± 1 | 17 ± 1 | addition |
| CSC(C)CC(C)=O | -21 ± 1 | 40 ± 1 | addition |
| CC/C=C(/C)OSC | 8 ± 1 | 43 ± 2 | addition |
| C/C(O)=C/C(C)CS | -11 ± 1 | 48 ± 1 | addition |
| CC(=O)CC(C)CS | -22 ± 1 | 74 ± 1 | addition |

* * *

Reactions of CC(C)(C)/C=C/C=C\F

| product | reaction energy (kcal/mol) | barrier (kcal/mol) | kind |
|---|---|---|---|
| CC(C)(C)[C@@H]1C=C[C@@H]1F | 11 ± 1 | 54 ± 1 | ring closure (ring of 4) |
| CC1(C)CC1/C=C\CF | 12 ± 1 | 76 ± 1 |  |
| C=C(F)/C=C/C(C)(C)C | -2 ± 1 | 111 ± 1 |  |